Computed barriers for different R in [R]CC=N with vinyl alcohol (addition) (gas phase, no zero-point energy; relative to separate molecules; lowest routes found; ±2 kJ/mol)

R = chloro: C=CO.N=CCCl → O=CCNCCCl

R,barrier / kJ/mol,reaction energy / kJ/mol
tert-butyl,151,-78
chloro,146,-85
H,157,-78
aminomethyl,186,-73
fluoromethyl,178,-79